Computed reactions, easiest found (electronic energies, gas phase; reactants and products apart; from a machine-learned potential)

Start: CC1=C(Br)[C@H]2C[C@@H]12
* CC1=CCC=C1Br, Ea = 30.1 ± 2.1 kcal/mol   ΔE -43.4 ± 0.5 kcal/mol
* CC1=C2[C@H]1[C@@H]2CBr, Ea = 60.0 ± 0.5 kcal/mol   ΔE +30.6 ± 0.5 kcal/mol
* C=C1C=C(Br)C1C, Ea = 63.7 ± 2.1 kcal/mol   ΔE -15.5 ± 0.5 kcal/mol
* C=C1C=C(C)C1Br, Ea = 64.4 ± 2.1 kcal/mol   ΔE -18.6 ± 0.5 kcal/mol
* C=C1CCC=C1Br, Ea = 68.7 ± 0.7 kcal/mol   ΔE -40.6 ± 0.5 kcal/mol

* * *

Start: C[SiH](C)N=N.OC/N=C\F
* C[SiH](C)NNC(F)/N=C/O, Ea = 26.1 ± 0.7 kcal/mol   ΔE -40.3 ± 0.7 kcal/mol

* * *

Start: FC1(CS)CO1.O=C(Br)SCO
* Br.O=C(SCO)SCC1(F)CO1, Ea = 29.0 ± 0.8 kcal/mol   ΔE -5.2 ± 0.8 kcal/mol

* * *

Start: CNCC#C/C=C(/C)Cl
* C=C=C/C=C(/C)Cl.C=N, Ea = 46.4 ± 0.6 kcal/mol   ΔE +15.5 ± 0.7 kcal/mol
* C[NH2+]CC#C/[C-]=C(/C)Cl, Ea = 65.0 ± 0.6 kcal/mol   ΔE +61.8 ± 0.6 kcal/mol
* C#C/C=C(/C)Cl.C=NC, Ea = 67.5 ± 0.7 kcal/mol   ΔE +22.4 ± 0.6 kcal/mol
* CC1=CC#CCN1C.Cl, Ea = 68.2 ± 0.7 kcal/mol   ΔE +42.7 ± 0.6 kcal/mol
* C=C=CC#CCNC.Cl, Ea = 74.5 ± 0.6 kcal/mol   ΔE +36.0 ± 0.6 kcal/mol

* * *

Start: C#C/C(O)=C1/NOC(F)O1
* C#CC(=O)C(N)=O.O=CF, Ea = 14.9 ± 0.7 kcal/mol   ΔE -53.1 ± 0.7 kcal/mol
* C#CC1(O)OC1=N.O=CF, Ea = 26.4 ± 2.1 kcal/mol   ΔE -8.0 ± 0.7 kcal/mol

* * *

Start: NCC(=C=O)C(F)=S
* N/C=C(/C=O)C(F)=S, Ea = 47.8 ± 0.6 kcal/mol   ΔE -14.7 ± 0.6 kcal/mol
* O=C1NC/C1=C(/F)S, Ea = 54.4 ± 0.6 kcal/mol   ΔE +6.3 ± 0.6 kcal/mol
* C=N.O=C=CC(F)=S, Ea = 58.8 ± 0.6 kcal/mol   ΔE +25.2 ± 0.6 kcal/mol
* OC1=C(C(F)=S)CN1, Ea = 66.3 ± 0.6 kcal/mol   ΔE +10.4 ± 0.6 kcal/mol
* O=C1NCC1C(F)=S, Ea = 66.8 ± 0.6 kcal/mol   ΔE -6.5 ± 0.6 kcal/mol

* * *

Start: FCC1=CNCC1S
* FC[C@H]1C=[NH+]C[C@@H]1[S-], Ea = 38.7 ± 0.6 kcal/mol   ΔE +31.1 ± 0.6 kcal/mol
* FCc1cc[nH]c1.S, Ea = 45.0 ± 0.6 kcal/mol   ΔE -2.2 ± 0.6 kcal/mol
* FC[C@]12CNC[C@H]1S2, Ea = 60.9 ± 0.6 kcal/mol   ΔE -1.6 ± 0.6 kcal/mol
* FC[C@H]1C=[NH+][CH-][C@H]1S, Ea = 61.0 ± 0.6 kcal/mol   ΔE +32.7 ± 0.6 kcal/mol
* N=C/C(=C\CS)CF, Ea = 67.7 ± 0.6 kcal/mol   ΔE +9.4 ± 0.6 kcal/mol
* [CH2-]/[NH+]=C/C(=C\S)CF, Ea = 74.2 ± 2.1 kcal/mol   ΔE +39.4 ± 0.6 kcal/mol
* CN/C=C(\C=S)CF, Ea = 82.0 ± 0.6 kcal/mol   ΔE +2.5 ± 0.6 kcal/mol

* * *

Start: B[C@H](C)C[C@H]1CC[C@@H]1O
* CC[C@@H]1C[C@@H](C)B[C@@H]1O, Ea = 39.9 ± 0.6 kcal/mol   ΔE -22.9 ± 0.6 kcal/mol
* CCC[C@@H]1B[C@@H](O)CC1, Ea = 50.1 ± 0.7 kcal/mol   ΔE -23.0 ± 0.6 kcal/mol
* B[C@H](C)C[C@H](C=O)CC, Ea = 76.8 ± 0.6 kcal/mol   ΔE -12.7 ± 0.6 kcal/mol
* B[C@H](C)C[C@@H]1C=CC1.O, Ea = 76.8 ± 0.6 kcal/mol   ΔE +19.3 ± 0.6 kcal/mol
* BC(C)CCCCC=O, Ea = 77.0 ± 0.6 kcal/mol   ΔE -11.1 ± 0.6 kcal/mol

* * *

Start: COC1(C(Cl)=C=O)C=C[SiH2]N1
* C=O.O=C/C(Cl)=C1\C=C[SiH2]N1, Ea = 41.3 ± 0.8 kcal/mol   ΔE -7.4 ± 0.8 kcal/mol
* C=O.O=C=C(Cl)C1=CC[SiH2]N1, Ea = 44.5 ± 0.8 kcal/mol   ΔE +10.9 ± 0.8 kcal/mol
* CO.O=C=C(Cl)C1=N[SiH2]C=C1, Ea = 50.2 ± 0.8 kcal/mol   ΔE +14.2 ± 0.8 kcal/mol
* CO[C@]12C=C[SiH2]N1C(=O)[C@H]2Cl, Ea = 63.7 ± 0.8 kcal/mol   ΔE -17.6 ± 0.8 kcal/mol

* * *

Start: C[SiH](N=O)/C(=C/O)C1CC1
* CC/C=C(/C=O)[SiH](C)N=O, Ea = 39.4 ± 2.1 kcal/mol   ΔE -14.1 ± 2.1 kcal/mol
* CC/C=C(\C=O)[SiH](C)N=O, Ea = 57.4 ± 2.1 kcal/mol   ΔE -13.1 ± 2.1 kcal/mol
* C[Si]1=NO[C@H](O)[C@H]1C1CC1, Ea = 68.4 ± 2.1 kcal/mol   ΔE -0.9 ± 2.1 kcal/mol

* * *

Start: CN1[C@H](N)[C@@H](N)[C@]1(F)C(=O)F
* CN1[C@@H]2NC(=O)[C@@]1(F)[C@@H]2N.F, Ea = 49.8 ± 0.8 kcal/mol   ΔE +18.5 ± 0.8 kcal/mol
* CN1C(F)=C(F)O[C@H](N)[C@H]1N, Ea = 51.8 ± 0.8 kcal/mol   ΔE +16.5 ± 0.8 kcal/mol
* C/N=C\N.N/C=C(\F)C(=O)F, Ea = 64.5 ± 2.1 kcal/mol   ΔE +7.8 ± 0.8 kcal/mol
* C=N[C@H](N)[C@@H](N)/C(F)=C(\O)F, Ea = 66.6 ± 0.8 kcal/mol   ΔE +21.7 ± 0.8 kcal/mol
* CN[C@@](F)(C(=O)F)[C@H](N)C=N, Ea = 68.2 ± 0.8 kcal/mol   ΔE -2.6 ± 0.8 kcal/mol

* * *

Start: NC1C=C(C=O)N(C=S)O1
* N/C=C\C(C=O)=[N+](/[O-])C=S, Ea = 30.6 ± 0.7 kcal/mol   ΔE +10.3 ± 0.7 kcal/mol
* NC(=O)C/C(C=O)=N/C=S, Ea = 49.3 ± 2.1 kcal/mol   ΔE -46.2 ± 0.7 kcal/mol
* NC(C=O)/C(C=O)=N\C=S, Ea = 54.9 ± 0.7 kcal/mol   ΔE -22.0 ± 0.7 kcal/mol
* NC1=C[C@]2(C=O)[C@H](S)N2O1, Ea = 57.4 ± 0.7 kcal/mol   ΔE +14.4 ± 0.7 kcal/mol